Calculated reactions, lowest barriers found (gas phase, no zero-point energy; products apart; closed-shell steps only; machine-learned potential)

**COC/C=N/C(C)=S**
→ COCC1N=C(C)S1: activation energy 20.6 ± 0.6 kcal/mol, ΔE = -2.2 ± 0.6 kcal/mol
→ C=C(S)/N=C/COC: activation energy 62.1 ± 0.6 kcal/mol, ΔE = 9.2 ± 0.6 kcal/mol
→ CO/C=C/NC(C)=S: activation energy 65.6 ± 0.6 kcal/mol, ΔE = -6.7 ± 0.6 kcal/mol

* * *

**[C-]#[N+]C1CN([SiH2]O)[C]O1**
→ O=C=N[SiH2]O.[C-]#[N+]C=C: activation energy 16.4 ± 0.7 kcal/mol, ΔE = -30.9 ± 0.6 kcal/mol
→ O[SiH2][n+]1[c-]occ1.[C-]#[NH+]: activation energy 61.1 ± 0.6 kcal/mol, ΔE = 12.1 ± 0.6 kcal/mol
→ [C-]#[N+][C@]12CN([SiH2]O)[C@H]1O2: activation energy 73.8 ± 0.6 kcal/mol, ΔE = 18.2 ± 0.6 kcal/mol
→ [C-]#[N+][C@H]1O[C@@H]2[C@H]1N2[SiH2]O: activation energy 75.3 ± 0.6 kcal/mol, ΔE = 22.0 ± 0.6 kcal/mol
→ [C-]#[N+][C@H]1O[C@H]2[C@@H]1N2[SiH2]O: activation energy 76.9 ± 0.6 kcal/mol, ΔE = 21.9 ± 0.6 kcal/mol

* * *

**CC(O)/N=C(\F)N(C)CCO**
→ CC=O.CN(CCO)C(=N)F: activation energy 46.1 ± 0.8 kcal/mol, ΔE = 14.7 ± 0.8 kcal/mol
→ C/N=C(\F)NC(C)O.C=CO: activation energy 59.3 ± 0.8 kcal/mol, ΔE = 12.0 ± 0.8 kcal/mol
→ C=O.CC(O)/N=C(\F)N(C)C: activation energy 85.0 ± 2.1 kcal/mol, ΔE = 21.1 ± 0.8 kcal/mol
→ C.CN(CCO)/C(F)=N/C=O: activation energy 90.8 ± 0.8 kcal/mol, ΔE = 5.8 ± 0.8 kcal/mol

* * *

**CC/N=N\C#CO**
→ C/C=N/N=C=CO: activation energy 39.8 ± 0.5 kcal/mol, ΔE = -23.4 ± 0.5 kcal/mol
→ C#CO.C=C.N#N: activation energy 46.5 ± 0.5 kcal/mol, ΔE = -36.1 ± 0.5 kcal/mol
→ O[C]C1CCN=N1: activation energy 47.3 ± 0.5 kcal/mol, ΔE = -7.2 ± 0.5 kcal/mol
→ CCN=[N+]=C=C[O-]: activation energy 56.2 ± 0.5 kcal/mol, ΔE = -21.2 ± 0.5 kcal/mol
→ C=NN=C=C(C)O: activation energy 69.0 ± 0.5 kcal/mol, ΔE = -22.4 ± 0.5 kcal/mol

* * *

**CCC1(F)CC12CC2**
→ C/C=C(/F)C1(C)CC1: activation energy 66.3 ± 2.1 kcal/mol, ΔE = -15.7 ± 0.6 kcal/mol
→ C=C(CC)C1(F)CC1: activation energy 66.3 ± 0.6 kcal/mol, ΔE = -12.3 ± 0.6 kcal/mol
→ C=C[C@H]1C[C@@]1(F)CC: activation energy 73.7 ± 2.1 kcal/mol, ΔE = -13.0 ± 0.6 kcal/mol
→ C/C=C(/F)CC1CC1: activation energy 74.2 ± 2.1 kcal/mol, ΔE = -14.0 ± 0.6 kcal/mol
→ CCC1=CC12CC2.F: activation energy 76.2 ± 0.6 kcal/mol, ΔE = 38.2 ± 0.6 kcal/mol
→ CCC1=CC1(F)CC: activation energy 87.5 ± 2.1 kcal/mol, ΔE = 1.1 ± 0.6 kcal/mol
→ CCC(C)(F)C1=CC1: activation energy 88.9 ± 2.1 kcal/mol, ΔE = 7.3 ± 0.6 kcal/mol

* * *

**CO[C@]1(C)OC(Br)=C[C@H](C)O1**
→ C/C=C/C(=O)Br.COC(C)=O: activation energy 21.4 ± 0.8 kcal/mol, ΔE = -11.5 ± 0.8 kcal/mol
→ C=C(OC)O/C(Br)=C\C(C)O: activation energy 66.7 ± 0.8 kcal/mol, ΔE = 24.8 ± 0.8 kcal/mol

* * *

**CN1C=CCC(N)(F)O1**
→ C=C/C=N/C.NC(=O)F: activation energy 23.9 ± 0.6 kcal/mol, ΔE = -28.7 ± 0.6 kcal/mol
→ CN1C=CCC(=N)O1.F: activation energy 39.5 ± 0.6 kcal/mol, ΔE = 13.6 ± 0.6 kcal/mol
→ C/[N+]([O-])=C/CCC(=N)F: activation energy 49.7 ± 0.6 kcal/mol, ΔE = 3.8 ± 0.7 kcal/mol
→ CN(O)/C=C\C=C(/N)F: activation energy 56.6 ± 0.6 kcal/mol, ΔE = 17.5 ± 0.7 kcal/mol
→ C=N/C=C\CC(N)(O)F: activation energy 61.0 ± 0.6 kcal/mol, ΔE = -28.1 ± 0.6 kcal/mol
→ C/N=C/C(F)CC(N)=O: activation energy 63.3 ± 2.1 kcal/mol, ΔE = -40.5 ± 0.6 kcal/mol

* * *

**OCO[SiH2][SiH3]**
→ C=O.O[SiH2][SiH3]: activation energy 34.2 ± 0.4 kcal/mol, ΔE = 15.1 ± 0.3 kcal/mol
→ C1O[SiH2][SiH2]O1.[H][H]: activation energy 49.1 ± 0.4 kcal/mol, ΔE = -3.2 ± 0.3 kcal/mol
→ [SiH3]OCO[SiH3]: activation energy 62.1 ± 0.4 kcal/mol, ΔE = -19.3 ± 0.4 kcal/mol
→ OCO[SiH]=[SiH2].[H][H]: activation energy 71.4 ± 0.3 kcal/mol, ΔE = 51.8 ± 0.4 kcal/mol
→ O=CO[SiH2][SiH3].[H][H]: activation energy 83.5 ± 0.4 kcal/mol, ΔE = 10.6 ± 0.3 kcal/mol